Computed reactions and their energies (gas phase, electronic energies; products apart; from a machine-learned potential)

Reactant: N=C1CN(O)OCC1OS
Product: N=C(CN=O)C(CO)OS
Reaction energy: -9.5 ± 0.7 kcal/mol

Reactant: N=C1CN(O)OCC1OS
Product: [NH2+]=C1CN(O)OCC1O[S-]
Reaction energy: +39.9 ± 2.1 kcal/mol

Reactant: N=C1CN(O)OCC1OS
Product: NC1=CN(O)OCC1OS
Reaction energy: +4.1 ± 0.7 kcal/mol

Reactant: N=C1CN(O)OCC1OS
Product: CC(=N)C(CON=O)OS
Reaction energy: -9.6 ± 0.7 kcal/mol

* * *

Reactant: B[C@H](C)C1=C[C@@H]1C=C
Product: C[C@H]1BCC[C@H]2C=C12
Reaction energy: -21.8 ± 0.6 kcal/mol

Reactant: B[C@H](C)C1=C[C@@H]1C=C
Product: B[C@H]1C[C@H]2/C(=C\C)[C@@H]12
Reaction energy: -5.8 ± 0.6 kcal/mol

* * *

Reactant: ON1CCN=C1CCS
Product: ON1CCNC12CCS2
Reaction energy: +10.3 ± 0.6 kcal/mol

Reactant: ON1CCN=C1CCS
Product: O.SCCC1=NCC=N1
Reaction energy: -26.0 ± 0.6 kcal/mol

Reactant: ON1CCN=C1CCS
Product: C/C=N\C(CCS)=N\O
Reaction energy: +7.0 ± 0.6 kcal/mol

Reactant: ON1CCN=C1CCS
Product: ON1CCN/C1=C/CS
Reaction energy: +13.0 ± 0.6 kcal/mol